Computed reactions, easiest found (gas phase, electronic energies; relative to the pair in contact; products in contact; ±0.03 eV)

From C=NCCC(=O)O.O=P([O-])(O)O

| product | barrier (eV) | reaction energy (eV) |
|---|---|---|
| O=C(O)CCNCOP(=O)([O-])O | 2.24 | -0.18 |

From C=NC.O=P([O-])(O)O

| product | barrier (eV) | reaction energy (eV) |
|---|---|---|
| CNCOP(=O)([O-])O | 0.64 | -0.40 |

From C=NCc1ccccc1.[F-]

| product | barrier (eV) | reaction energy (eV) |
|---|---|---|
| C=N[CH-]c1ccccc1.F | 0.40 | 0.22 |
| C=NF.[CH2-]c1ccccc1 | 3.83 | 2.92 |
| C=NCF.[c-]1ccccc1 | 4.08 | 2.50 |